Isomers, calculated energies in kcal/mol (electronic energies, gas phase; best shapes found; from a machine-learned potential, ±0.6 kcal/mol)

C=C(C)C(CCF)[SiH2]O < CC(CO)([SiH2]F)C1CC1 < C[C@@]1(CO)[SiH2][C@@H]1CCF
0, 2, 55

C#CC(NC)NC < C[NH+]1[C-]2CCNC21 < CNC1[C-]=C[NH+]1C
0, 26, 47

CP(C)/C=C/CN=C=S < C=CC(SC#N)P(C)C < CP(C)[C@@H]1C[C@H]1N=C=S
0, 3, 5

CC(=O)N[C@@H]1C=C[C@@H](O)O1 < CC(=O)N/C(O)=C/C=C\O < CC(=O)NC(O)/C=C\C=O < C[C@@]12N[C@@H](O)[C@@H](C=CO1)O2 < CC(=N)OC(C=O)/C=C/O
0, 2, 4, 11, 24